Computed barriers and reaction energies (gas phase, electronic energies; products apart; closed-shell steps only; from a machine-learned potential)

COCC[C:1](C#N)([NH2:2])[O:3]C(F)(F)F>>COCC[C:1](C#N)=[NH:2].FC(F)(F)[OH:3]
broken C1-O3, N2-H4; formed O3-H4
barrier 29.6 ± 0.9 kcal/mol, energy change 8.5 ± 0.9 kcal/mol

CO[CH2:4][CH2:3][C:1](N)(C#[N:2])OC(F)(F)F>>CO[CH:4]=[CH2:3].N[C:1](=C=[NH:2])OC(F)(F)F
broken C1-C3, C4-H5; formed N2-H5
barrier 79.7 ± 0.9 kcal/mol, energy change 51.6 ± 0.9 kcal/mol

COC[CH2:3][C:1](C#N)(OC(F)(F)F)[NH2:2]>>COC[CH3:3].N#C[C:1](OC(F)(F)F)=[NH:2]
broken C1-C3, N2-H4; formed C3-H4
barrier 112.4 ± 0.9 kcal/mol, energy change 20.0 ± 0.9 kcal/mol

* * *

CC(C)(C)[CH2:3][CH:1](C#N)[NH2:2]>>CC(C)(C)/[CH:3]=[CH:1]/C#N.[NH3:2]
broken C1-N2, C3-H4; formed N2-H4
barrier 73.9 ± 0.6 kcal/mol, energy change 11.0 ± 0.6 kcal/mol

CC(C)(C)[CH2:3]C(N)[C:1]#[N:2]>>CC(C)(C)[C@@H:3]1[C@@H](N)[C:1]1=[NH:2]
broken C3-H4; formed C1-C3, N2-H4
barrier 114.1 ± 0.6 kcal/mol, energy change 37.0 ± 0.6 kcal/mol

* * *

CC(C)C[C:1](C#N)([NH2:2])[OH:3]>>CC(C)C[C:1](C#N)=[O:3].[NH3:2]
broken C1-N2, O3-H4; formed N2-H4
barrier 39.4 ± 0.6 kcal/mol, energy change 8.9 ± 0.6 kcal/mol

CC(C)C[C:1](C#N)([NH2:2])[OH:3]>>CC(C)C[C:1](C#N)=[NH:2].[OH2:3]
broken C1-O3, N2-H4; formed O3-H4
barrier 57.0 ± 0.6 kcal/mol, energy change 10.2 ± 0.6 kcal/mol

CC(C)[CH2:2][C:1](N)(C#N)[OH:3]>>CC(C)/[CH:2]=[C:1](/N)C#N.[OH2:3]
broken C1-O3, C2-H4; formed O3-H4
barrier 63.0 ± 0.6 kcal/mol, energy change 9.6 ± 0.6 kcal/mol

CC(C)[CH2:2][C:1](N)(C#N)[OH:3]>>CC(C)/[CH:2]=[C:1](\N)C#N.[OH2:3]
broken C1-O3, C2-H4; formed O3-H4
barrier 63.6 ± 0.6 kcal/mol, energy change 9.7 ± 0.6 kcal/mol

* * *

OCCC[CH:1]([NH2:2])[C:3]#[N:4]>>OCCC[CH:1]=[NH:2].[C-:3]#[NH+:4]
broken C1-C3, N2-H5; formed N4-H5
barrier 52.1 ± 0.6 kcal/mol, energy change 37.2 ± 0.6 kcal/mol

N#CC(N)C[CH2:1][CH2:2][OH:3]>>N#CC(N)C[CH:1]=[CH2:2].[OH2:3]
broken C1-H4, C2-O3; formed O3-H4
barrier 71.0 ± 0.6 kcal/mol, energy change 12.3 ± 0.6 kcal/mol

N[CH:1](C#[N:2])[CH2:3][CH2:4]CO>>N[CH:1]=C=[NH:2].OC[CH:4]=[CH2:3]
broken C1-C3, C4-H5; formed N2-H5
barrier 71.2 ± 0.6 kcal/mol, energy change 55.3 ± 0.6 kcal/mol

N#CC(N)C[CH2:1][CH2:2][OH:3]>>N#CC(N)C[CH3:1].[CH2:2]=[O:3]
broken C1-C2, O3-H4; formed C1-H4
barrier 93.5 ± 0.6 kcal/mol, energy change 18.2 ± 0.6 kcal/mol

NC(CC[CH2:3]O)[C:1]#[N:2]>>N[C@H]1CC[C@H:3](O)[C:1]1=[NH:2]
broken C3-H4; formed C1-C3, N2-H4
barrier 96.5 ± 0.6 kcal/mol, energy change -3.3 ± 0.6 kcal/mol

* * *

N#CC(N)(CCc1ccccc1)[CH:1]1[CH2:2][CH2:3]1>>N#CC(N)(CCc1ccccc1)[C:1](=[CH2:2])[CH3:3]
broken C1-H4, C2-C3; formed C3-H4
barrier 77.1 ± 2.3 kcal/mol, energy change -6.1 ± 1.1 kcal/mol

* * *

Clc1ccc(C[CH:1]([NH2:2])[C:3]#[N:4])cc1>>Clc1ccc(C[CH:1]=[NH:2])cc1.[C-:3]#[NH+:4]
broken C1-C3, N2-H5; formed N4-H5
barrier 53.8 ± 0.8 kcal/mol, energy change 39.2 ± 0.8 kcal/mol

N#CC(Cc1ccc(Cl)[cH:3][cH:2]1)[NH2:1]>>N#C[C@@H]1CC2=CC=C(Cl)[CH2:3][C@H:2]2[NH:1]1
broken N1-H4; formed N1-C2, C3-H4
barrier 81.9 ± 0.9 kcal/mol, energy change 23.5 ± 0.8 kcal/mol

NC(Cc1ccc(Cl)c[cH:3]1)[C:1]#[N:2]>>NC1Cc2ccc(Cl)c[c:3]2[C:1]1=[NH:2]
broken C3-H4; formed C1-C3, N2-H4
barrier 112.1 ± 0.8 kcal/mol, energy change -5.4 ± 0.8 kcal/mol

* * *

C[CH2:4][CH2:3][C:1](N)(N)C#[N:2]>>C[CH:4]=[CH2:3].N[C:1](N)=C=[NH:2]
broken C1-C3, C4-H5; formed N2-H5
barrier 70.6 ± 0.6 kcal/mol, energy change 54.7 ± 0.6 kcal/mol

C[CH2:3]CC(N)(N)[C:1]#[N:2]>>C[CH:3]1CC(N)(N)[C:1]1=[NH:2]
broken C3-H4; formed C1-C3, N2-H4
barrier 102.0 ± 0.6 kcal/mol, energy change 16.9 ± 0.6 kcal/mol

* * *

N#C[C:1](c1ccco1)([NH2:2])[CH3:3]>>N#C[C:1](c1ccco1)=[CH2:3].[NH3:2]
broken C1-N2, C3-H4; formed N2-H4
barrier 76.2 ± 0.7 kcal/mol, energy change 11.2 ± 0.7 kcal/mol

N#CC(N)([CH3:1])[c:2]1cc[cH:3]o1>>N#C[C@]1(N)[CH2:1][C@@:2]12C=C[CH2:3]O2
broken C1-H4; formed C1-C2, C3-H4
barrier 82.1 ± 0.7 kcal/mol, energy change 27.1 ± 0.7 kcal/mol

C[C:1](C#N)([NH2:2])[c:3]1ccco1>>C[C:1](C#N)=[NH:2].c1co[cH:3]c1
broken C1-C3, N2-H4; formed C3-H4
barrier 94.5 ± 0.7 kcal/mol, energy change 20.3 ± 0.7 kcal/mol